Addition: 25 computed examples (gas phase, no zero-point energy; relative to separate molecules; closed-shell steps only; ±0.8 kcal/mol)

(reaction energy; kcal/mol)
- C=CC=C.OB(O)c1ccccn1 → C=C/C=C\[C@@H]1C=C[C@@H](B(O)O)N=C1: 13.1
- Cl.Sc1ccccn1 → SC1=NCC=CC1Cl: 15.3
- OCc1ccccn1.[SiH4] → OCC1([SiH3])C=CCC=N1: 4.3
- CC#Cc1ccccn1.Cl → C/C=C(/Cl)c1ccccn1: -27.4
- C=P.OCc1ccccn1 → CPC1C=CC=N/C1=C\O: -7.6
- OB(O)c1ccccn1.[SiH4] → OB(O)C1=CC([SiH3])C=CN1: 2.0
- COCc1ccccn1.Cl → COCC1=CC=CCN1Cl: 43.3
- C=CC=C.OB(O)c1ccccn1 → C/C=C/Cc1ccc(B(O)O)nc1: -24.3
- NCc1ccccn1.O=[O+][O-] → NCc1cccc(OOO)n1: -50.4
- BO.N#CCc1ccccn1 → N#CC[C@@H]1C=C[C@@H](BO)C=N1: 0.8
- B.c1ccc(-c2cccs2)nc1 → B[C@@H]1C=C[C@@H](c2cccs2)N=C1: 3.4
- BO.FC(F)(F)Oc1ccccn1 → OBC1C=CCN=C1OC(F)(F)F: -5.5
- C#CC(N)C=C.CC(C)P[SiH3] → C#C[C@@H](N)[C@H](C)P([SiH3])C(C)C: -27.7
- c1cc[nH]c1.c1ccc(C2CC2)nc1 → C1=CC(c2cccnc2C2CC2)NC1: 4.8
- O=[O+][O-].c1ccc(C2CCC2)nc1 → OOOc1ccnc(C2CCC2)c1: -46.3
- C=Cc1ccccn1.[SiH4] → [SiH3]C/C=C1/CC=CC=N1: -0.8
- CS.O=[N+]([O-])c1ccccn1 → CS[N+]([O-])(O)c1ccccn1: 15.4
- CC(=O)c1ccccn1.S → CC(O)(S)c1ccccn1: -7.9
- NN.[SiH3]c1ccccn1 → NN[C@@H]1C=C[C@@H]([SiH3])N=C1: 11.8
- C=CC=C.CCc1ccccn1 → C=C/C=C/C1C=CCC(CC)=N1: 7.1
- CC(C=N)N=O.CC1SCN1S → C[C@@H](C=N)N(O)SN1CS[C@@H]1C: -24.6
- C#CC(=N)Cl.O=C1[C@@H](Cl)[C@H]1F → N=C(Cl)/C=C/OC1=C(Cl)C1F: -31.1
- C#N.Fc1ccccn1 → [CH]Nc1ccc(F)nc1: 33.9
- NC(=O)c1ccccn1.c1ccoc1 → NC(=O)C1=NCC=CC1c1ccco1: 7.8
- FC(F)(F)c1ccccn1.[SiH4] → FC(F)(F)C1=NC([SiH3])C=CC1: 2.3